Calculated relative energies of isomers, kJ/mol (gas phase, no zero-point energy; best shapes found; from a machine-learned potential, ±1.4 kJ/mol)

| isomer | energy |
|---|---|
| CC1=CC(=O)COC1 | 0 |
| C/C(=C/O)C1CC1=O | 133 |
| C=C1C=C(C)COO1 | 275 |